Lowest calculated barriers found (gas phase, no zero-point energy; reactants and products apart; from a machine-learned potential)

C1=CC(c2ccco2)CC1.O=[O+][O-]

| product | barrier (kcal/mol) | reaction energy (kcal/mol) | kind |
|---|---|---|---|
| c1coc([C@@H]2CC[C@H]3OOO[C@H]32)c1 | 2 ± 1 | -60 ± 1 | [3+2] cycloaddition |
| OOOC1=CC(c2ccco2)CC1 | 34 ± 2 | -47 ± 1 | addition |
| OOOC1=CCCC1c1ccco1 | 34 ± 2 | -46 ± 1 | addition |


C=N[C@@H](PF)[C@@H](S)CC

| product | barrier (kcal/mol) | reaction energy (kcal/mol) | kind |
|---|---|---|---|
| CC[C@H](S)[C@H]1N(C)P1F | 42 ± 1 | -9 ± 1 |  |
| CC[C@H](S)[C@H]1NCP1F | 43 ± 1 | -2 ± 1 |  |
| C/N=C/PF.CCC=S | 50 ± 1 | 25 ± 1 |  |
| C/C=C/S.C/N=C/PF | 61 ± 1 | 26 ± 1 |  |
| C=NC(C=S)PF.CC | 79 ± 1 | 23 ± 1 | loss of ethane |
| C=NCPF.CCC=S | 80 ± 1 | 24 ± 1 |  |